Calculated reaction path (gas phase, no zero-point energy; machine-learned potential, ±0.5 kcal/mol)

C=C=C(CO)[SiH](C)CCl → C=O.CC#C[SiH](C)CCl (loss of formaldehyde)

Reactant (Å):
C 1.677 -1.455 1.671
C 1.042 -0.461 1.102
C 0.405 0.529 0.531
C 0.374 1.906 1.164
O 0.864 1.958 2.483
Si -0.483 0.216 -1.086
C 0.309 -1.168 -2.030
C -2.268 -0.209 -0.676
Cl -3.189 -0.437 -2.201
H 1.170 -2.114 2.363
H 2.720 -1.646 1.460
H 0.929 2.591 0.513
H -0.654 2.267 1.205
H 1.623 1.372 2.544
H -0.492 1.480 -1.853
H -0.282 -1.418 -2.910
H 0.390 -2.056 -1.403
H 1.312 -0.890 -2.353
H -2.346 -1.135 -0.113
H -2.769 0.578 -0.116

Transition state (Å), 38.1 kcal/mol above it:
C 1.727 -0.668 2.410
C 1.053 -0.583 1.206
C 0.426 0.098 0.360
C 0.491 1.825 1.214
O 1.083 1.819 2.354
Si -0.511 0.081 -1.224
C 0.204 -1.131 -2.429
C -2.285 -0.361 -0.798
Cl -3.272 -0.297 -2.295
H 1.234 -1.198 3.218
H 2.801 -0.819 2.367
H 1.006 2.302 0.377
H -0.596 1.956 1.215
H 1.512 0.602 2.584
H -0.496 1.461 -1.747
H -0.386 -1.148 -3.345
H 0.211 -2.134 -2.004
H 1.229 -0.863 -2.684
H -2.371 -1.369 -0.397
H -2.728 0.333 -0.088

Product (Å), at 6.8 kcal/mol:
C 1.792 -0.519 2.569
C 1.039 -0.449 1.326
C 0.413 -0.359 0.287
C 0.471 2.652 1.346
O 0.981 2.727 2.436
Si -0.530 -0.210 -1.262
C 0.152 -1.314 -2.584
C -2.311 -0.659 -0.873
Cl -3.306 -0.460 -2.352
H 1.329 -1.222 3.259
H 2.813 -0.847 2.379
H 1.060 2.743 0.423
H -0.610 2.495 1.222
H 1.824 0.463 3.039
H -0.508 1.206 -1.685
H -0.435 -1.215 -3.496
H 0.123 -2.357 -2.267
H 1.186 -1.055 -2.808
H -2.412 -1.694 -0.553
H -2.739 -0.019 -0.107

Changing bonds at start, saddle and product (Å; atoms numbered as listed): C3-C4 1.52, 1.93, 3.19; O5-H14 0.96, 1.31, 2.49; C1-H14 2.96, 1.30, 1.09


CCC(CO)=C1CC1 → CCC1(C2CC2)CO1

Reactant (Å):
C 0.327 -2.314 -0.697
C -0.493 -1.069 -1.034
C -0.476 -0.021 0.044
C -1.114 -0.328 1.371
O -0.304 -1.169 2.193
C 0.096 1.162 -0.141
C 0.430 2.481 0.398
C 0.830 2.063 -1.027
H 1.371 -2.049 -0.531
H -0.040 -2.795 0.207
H 0.286 -3.033 -1.515
H -1.531 -1.365 -1.213
H -0.123 -0.624 -1.958
H -2.043 -0.879 1.230
H -1.343 0.605 1.890
H 0.553 -0.743 2.270
H -0.355 3.219 0.491
H 1.218 2.562 1.133
H 1.878 1.869 -1.216
H 0.300 2.533 -1.844

Transition state (Å), 66.4 kcal/mol above it:
C -0.346 -2.399 -0.791
C -0.605 -0.915 -1.048
C -0.437 -0.037 0.140
C -0.929 -0.427 1.486
O 0.347 -0.962 1.781
C 0.522 0.986 0.242
C 0.464 2.460 0.459
C 1.219 1.859 -0.720
H 0.693 -2.550 -0.517
H -0.958 -2.773 0.026
H -0.572 -2.974 -1.688
H -1.643 -0.779 -1.370
H 0.033 -0.551 -1.852
H -1.709 -1.188 1.485
H -1.221 0.417 2.117
H 0.943 0.180 1.181
H -0.461 2.975 0.243
H 1.044 2.879 1.268
H 2.297 1.899 -0.690
H 0.785 2.003 -1.701

Product (Å), at -1.1 kcal/mol:
C -0.333 -2.529 -0.835
C 0.412 -1.203 -0.863
C 0.070 -0.241 0.252
C -1.202 -0.335 0.968
O 0.004 -0.829 1.563
C 0.800 1.057 0.153
C 0.461 2.227 1.021
C 0.104 2.256 -0.437
H -0.247 -2.995 0.145
H -1.388 -2.402 -1.066
H 0.085 -3.210 -1.574
H 0.236 -0.688 -1.810
H 1.487 -1.387 -0.808
H -1.916 -1.098 0.689
H -1.624 0.540 1.446
H 1.846 0.945 -0.099
H -0.335 2.116 1.742
H 1.279 2.847 1.353
H 0.665 2.906 -1.091
H -0.938 2.131 -0.697

Bond lengths, start to saddle to product (Å; atoms in order): O5-H16 0.96, 1.42, 3.05; C3-O5 2.44, 2.04, 1.44; C6-H16 3.11, 1.31, 1.08